[1,4] hydrogen shift, calculated (gas phase, no zero-point energy; closed-shell steps only)

(reaction energy; kcal/mol)
CSN(O)c1cnn(C)c1 → CSN([O-])C1=CN=[N+](C)C1: 18.9 ± 0.7
C=C(CO)N(S)CCC → CCC/[N+]([S-])=C(\C)CO: -8.7 ± 0.6
O=C1C=CCC(c2ccncc2)C1 → [O-]C1=CC=CC(C2=CC=[N+]=CC2)C1: 62.5 ± 2.2
CN1COCC=C1Cl → C=[N+]1COCC[C-]1Cl: 27.1 ± 0.6
C=C=CNCC=O → C=C/C=[NH+]\C=C\[O-]: -4.0 ± 0.5
C=CC/C(=N\C)C(=O)S → C=C/C=C(/[N-]C)C(O)=[SH+]: 49.5 ± 2.1
CNC=S → [CH2-]/[NH+]=C/S: 44.6 ± 0.3
O=NSC1CN(CBr)N1 → [O-]NSC1C[N+](CBr)=N1: 30.2 ± 2.1
C[C@@H]1NC(=S)[C@](C)(Cl)C1=N → C[C@@H]1N=C([S-])[C@](C)(Cl)C1=[NH2+]: 36.4 ± 0.7
SC1CC=N[C]O1 → SC1C=CN=CO1: -52.0 ± 0.5